[1,3] hydrogen shift: 19 computed examples (gas phase, no zero-point energy; closed-shell steps only; ±0.6 kcal/mol)

barrier, reaction energy in kcal/mol
N#CCC(Cl)CCC[O-] | N#CCC(Cl)C[CH-]CO | 44 | 24
C=CC(=C)OC(N)=S | C=CC(=C)OC(=N)S | 44 | 14
S=C1[C@H]2C[C@@H]1PCS2 | SC1=C2CC1SCP2 | 70 | 31
O=C1CCNN1C#CCl | OC1=CCNN1C#CCl | 78 | 24
C#CCO/C=C(\C)S | C#CCOCC(C)=S | 55 | -2
CC1=NC(=O)CN=CO1 | CC1=NC(O)=CN=CO1 | 66 | 12
C=C(N)C(C)(C#N)CC | CCC(C)(C#N)C(C)=N | 62 | -4
CCC(Cl)CCC[O-] | CCC(Cl)C[CH-]CO | 37 | 20
CC(Cl)C1=NCC(=N)C1 | C/C(Cl)=C1/CC(=N)CN1 | 71 | 7
O=C=C1C(=O)NCC1N=O | O=C=C1C(=O)NC/C1=N\O | 63 | -20
N[N+]1=C=C([O-])C1 | N=[N+]1C=C([O-])C1 | 45 | -31
C=C(N)CN(C)CB(C)C | [CH-]=C([NH3+])CN(C)CB(C)C | 75 | 68
CC#CC(Cl)CCC[O-] | CC#CC(Cl)C[CH-]CO | 42 | 25
C#CCC(Cl)CCC[O-] | C#CCC(Cl)C[CH-]CO | 45 | 23
CNC(C#CN)N=O | CN/C(C#CN)=N/O | 60 | -24
CS(=O)C(Cl)CCC[O-] | CS(=O)C(Cl)C[CH-]CO | 48 | 27
CC(=O)C(C=[OH+])[Si](C)(C)C | CC(=O)/C(=C/[OH2+])[Si](C)(C)C | 78 | 40
C=C=C(C=C)CC=C | C=CC=C(C=C)C=C | 62 | -16
CC1=CCC(=N)C1 | CC1=CC=C(N)C1 | 73 | 1